Calculated reactions, lowest barriers found (gas phase, no zero-point energy; reactants and products apart; closed-shell steps only; machine-learned potential)

reaction, barrier, reaction energy (kJ/mol)
C1=COCCO1.CNC(=O)NC>>CNCCO/C=C\OC(=O)NC  329 ± 4  -1 ± 4
CC#C/C(CC)=C(C)/C=N/C>>C=C(/C=N/C)C(=C=CC)CC  222 ± 3  23 ± 3
CC#C/C(CC)=C(C)/C=N/C>>C\C=C1/C(=C(C)/C=N/C)C1C  344 ± 9  58 ± 3
CNC[C@@H]1C[C@H](O)CO1>>CNCC1C=CCO1.O  290 ± 3  51 ± 3
CNC[C@@H]1C[C@H](O)CO1>>CN/C=C/CC(O)CO  293 ± 3  8 ± 3
CNC[C@@H]1C[C@H](O)CO1>>CNCC1CC=CO1.O  325 ± 3  37 ± 3
CNC[C@@H]1C[C@H](O)CO1>>CNC/C=C/C(O)CO  346 ± 3  44 ± 3
CNC[C@@H]1C[C@H](O)CO1>>CNCC(C)OCC=O  366 ± 3  38 ± 3
CNC[C@@H]1C[C@H](O)CO1>>CNCC(CC=O)OC  368 ± 3  43 ± 3
CNC[C@@H]1C[C@H](O)CO1>>C=C(O)CC(O)CNC  387 ± 3  1 ± 3
CS[C@@H](Cl)[Si@](C)(O)NF>>CN[Si@@](O)(F)[C@H](Cl)SC  165 ± 9  -381 ± 3
CS[C@@H](Cl)[Si@](C)(O)NF>>C[S+](CCl)[Si](C)([O-])NF  298 ± 3  96 ± 3
NC1(C(Cl)Br)COC1>>N[C@@]1(Br)COC[C@H]1Cl  193 ± 2  -94 ± 2
NC1(C(Cl)Br)COC1>>[NH3+]C1([C-](Cl)Br)COC1  270 ± 2  241 ± 2
NC1(C(Cl)Br)COC1>>C=C(N)C(Cl)Br.C=O  289 ± 2  33 ± 2
NC1(C(Cl)Br)COC1>>OC[C@@]1([C@@H](Cl)Br)CN1  350 ± 2  6 ± 2
NC1(C(Cl)Br)COC1>>Cl[C@@H](Br)[C@@]12CO[C@@H]1N2.[H][H]  460 ± 2  218 ± 2
CCC(C)(N)C1=NC1>>CC#N.CCC(C)=N  194 ± 9  -105 ± 2
CCC(C)(N)C1=NC1>>C=C(CC)C1=NC1.N  294 ± 2  58 ± 2
CCC(C)(N)C1=NC1>>CC.CC(=N)C1=NC1  434 ± 2  73 ± 2